Isomers by computed energy, kcal/mol (gas phase, electronic energies; best shapes found; from a machine-learned potential, ±0.7 kcal/mol)

C=NNC#CCN < C1#CNNCNC1 < C[N-]NC#CC=[NH2+] < C=NN1C=C1CN < C=NN=C=[C-]C[NH3+]
0, 23, 24, 28, 39

---

C#CC1C/C(=C\C(=C)C)S1 < C=C(C)C#CCC1SC1=C < C=C=C(C=C=CS)C(=C)C < C#CC(S)CC#CC(=C)C < C#C[C@H]1CC#C[C@H](C)CS1 < C#CC1(S)CC1=C=C(C)C
0, 6, 13, 17, 18, 33